[1,3] hydrogen shift, calculated (electronic energies, gas phase; closed-shell steps only; machine-learned potential)

reaction energy in eV
C=C=C(Br)CN → C=C/C(Br)=C/N: -0.97 ± 0.02
CC1[SiH2]CC=C1O → CC1[SiH2]CCC1=O: -0.39 ± 0.02
C=CCO/C=C\C(C)=O → C=CCOC=C=C(C)O: 1.07 ± 0.02
C=CCO/C=C/S(C)(=O)=O → C=CCOC=C=S(C)(=O)O: 2.34 ± 0.03
CC(=O)C1C=COC1 → C/C(O)=C1/C=COC1: 0.28 ± 0.01
C=CCO/C=C\CC(=O)O → C=CCO/C=C\C=C(O)O: 0.96 ± 0.02
C=CCO/C=C/C(=O)O → C=CCOC=C=C(O)O: 1.94 ± 0.02